Loss of methylamine: 7 computed examples (electronic energies, gas phase; products apart; closed-shell steps only; from a machine-learned potential, ±0.6 kcal/mol)

reaction energy in kcal/mol
- CNC(C)CCCl → C=CCCCl.CN: +20.5
- CN[C@H]1CC[C@H](Cl)C1 → CN.ClC1C=CCC1: +17.9
- CNNC(C)CN → CC(=N)CN.CN: -11.4
- CCC(N)(CCCN)NC → CCC(=N)CCCN.CN: +12.2
- CNC(N)C(C)(C)ON → CC(C)(C=N)ON.CN: +17.7
- CO[C@H]1COC[C@@H]1CN → CN.COC1=CCOC1: +21.2
- CNC(O)SC → CN.CSC=O: +5.8